Calculated reaction path (gas phase, no zero-point energy; from a machine-learned potential, ±0.016 eV)

C=CC1(C)C=CCC1=C → C=C1C=C[C@@H]2[C@H](C)[C@]12C

21
reactant, positions in Å
C 0.479 0.855 -2.333
C 0.953 0.622 -1.111
C 0.132 0.486 0.153
C 0.724 1.388 1.237
C -1.332 0.768 -0.081
C -2.085 -0.330 -0.031
C -1.267 -1.561 0.248
C 0.099 -0.987 0.566
C 1.101 -1.648 1.139
H -0.580 0.979 -2.515
H 1.144 0.918 -3.183
H 2.022 0.485 -0.970
H 0.175 1.269 2.171
H 1.770 1.140 1.419
H 0.674 2.432 0.927
H -1.695 1.766 -0.287
H -3.153 -0.357 -0.191
H -1.232 -2.216 -0.627
H -1.658 -2.154 1.075
H 2.047 -1.169 1.354
H 1.004 -2.691 1.406

21
transition state, 2.43 eV above the reactant
C 0.125 -0.084 -2.082
C 0.859 0.521 -1.044
C 0.118 0.664 0.265
C 0.826 1.550 1.271
C -1.365 0.928 0.102
C -2.055 -0.226 -0.031
C -1.144 -1.354 0.017
C 0.057 -0.853 0.633
C 1.025 -1.494 1.298
H -0.825 0.408 -2.312
H 0.669 -0.436 -2.950
H 1.929 0.360 -0.961
H 0.369 1.458 2.256
H 1.881 1.286 1.351
H 0.770 2.591 0.955
H -1.782 1.924 0.082
H -3.115 -0.300 -0.223
H -0.436 -1.039 -1.452
H -1.426 -2.394 0.007
H 1.914 -0.976 1.631
H 0.928 -2.540 1.555

21
product, 0.00 eV relative to the reactant
C 0.151 -0.115 -2.143
C 0.121 0.883 -1.005
C 0.243 0.489 0.453
C 1.158 1.260 1.361
C -1.065 1.049 -0.068
C -2.024 -0.085 -0.040
C -1.432 -1.212 0.393
C -0.036 -0.953 0.748
C 0.832 -1.841 1.249
H -0.847 -0.352 -2.507
H 0.722 0.291 -2.975
H 0.624 1.820 -1.214
H 0.795 1.243 2.389
H 2.164 0.840 1.352
H 1.230 2.299 1.039
H -1.389 2.049 0.181
H -3.048 -0.007 -0.374
H 0.622 -1.051 -1.844
H -1.889 -2.187 0.450
H 1.847 -1.561 1.499
H 0.538 -2.866 1.422

Bond lengths, start to saddle to product (Å; atoms in order): C7–H18 1.09, 1.66, 3.04; C1–H18 3.91, 1.27, 1.09; C2–C5 2.51, 2.54, 1.52